Easiest reactions found, calculated (gas phase, electronic energies; products apart, ions in contact; closed-shell steps only)

{
  "reactant": "C=CC(F)C#CN(C)CC",
  "reactions_kcal_mol": [
    {
      "product": "C=C.C=CC(F)C=C=NC",
      "barrier": 48.6,
      "reaction_energy": 7.0,
      "error": 0.7,
      "type": "loss of ethylene"
    },
    {
      "product": "C=C/C(F)=C\\[C]N(C)CC",
      "barrier": 58.9,
      "reaction_energy": 3.4,
      "error": 0.7,
      "type": "[1,2] hydrogen shift"
    },
    {
      "product": "C=C=CC#CN(C)CC.F",
      "barrier": 60.1,
      "reaction_energy": 20.6,
      "error": 0.7,
      "type": "loss of hydrogen fluoride"
    }
  ]
}

{
  "reactant": "C/N=C1\\CCCC1(C)S",
  "reactions_kcal_mol": [
    {
      "product": "CC1=C(N(C)S)CCC1",
      "barrier": 62.7,
      "reaction_energy": 18.7,
      "error": 2.1,
      "type": "[1,3] shift of a group"
    },
    {
      "product": "C=C1CCC/C1=N\\C.S",
      "barrier": 63.1,
      "reaction_energy": 22.7,
      "error": 2.1,
      "type": "loss of hydrogen sulfide"
    },
    {
      "product": "C=NC1=C(C)CCC1.S",
      "barrier": 66.0,
      "reaction_energy": 23.0,
      "error": 2.1,
      "type": "loss of hydrogen sulfide"
    },
    {
      "product": "CCCC1(C)S/C1=N\\C",
      "barrier": 74.5,
      "reaction_energy": 16.9,
      "error": 0.6
    },
    {
      "product": "CCC/C(=N\\C)C(C)=S",
      "barrier": 77.8,
      "reaction_energy": 14.0,
      "error": 0.6
    }
  ]
}

{
  "reactant": "NC1(Cl)CC(CBr)=C1C(=O)F",
  "reactions_kcal_mol": [
    {
      "product": "Cl.N=C1CC(CBr)=C1C(=O)F",
      "barrier": 25.2,
      "reaction_energy": 15.5,
      "error": 0.8,
      "type": "loss of hydrogen chloride"
    },
    {
      "product": "C=C(CBr)/C(C(=O)F)=C(/N)Cl",
      "barrier": 33.3,
      "reaction_energy": -11.1,
      "error": 0.8,
      "type": "ring opening"
    },
    {
      "product": "C=C(CBr)/C(C(=O)F)=C(\\N)Cl",
      "barrier": 36.3,
      "reaction_energy": -6.5,
      "error": 0.8,
      "type": "ring opening"
    },
    {
      "product": "NC1(Cl)CC(=C\\Br)/C1=C(\\O)F",
      "barrier": 49.5,
      "reaction_energy": 23.0,
      "error": 0.8,
      "type": "[1,5] hydrogen shift"
    },
    {
      "product": "N=C(Cl)CC(=C=C(O)F)CBr",
      "barrier": 55.4,
      "reaction_energy": 28.2,
      "error": 0.8
    },
    {
      "product": "F.NC1(Cl)C/C(=C\\Br)C1=C=O",
      "barrier": 61.7,
      "reaction_energy": 35.2,
      "error": 0.8,
      "type": "loss of hydrogen fluoride"
    }
  ]
}

{
  "reactant": "CCC(N)O/C(F)=C\\O",
  "reactions_kcal_mol": [
    {
      "product": "CCC=N.O=C(F)CO",
      "barrier": 24.6,
      "reaction_energy": -6.3,
      "error": 0.6
    },
    {
      "product": "C/C=C\\N.O=C(F)CO",
      "barrier": 28.3,
      "reaction_energy": -4.4,
      "error": 0.6
    },
    {
      "product": "C/C=C/N.O=C(F)CO",
      "barrier": 28.9,
      "reaction_energy": -4.1,
      "error": 0.6
    },
    {
      "product": "CCC=N.O/C=C(\\O)F",
      "barrier": 36.5,
      "reaction_energy": 17.8,
      "error": 0.6
    },
    {
      "product": "CCC=[NH2+].[O-]/C(F)=C\\O",
      "barrier": 43.2,
      "reaction_energy": 36.1,
      "error": 2.1,
      "type": "dissociation"
    }
  ]
}